Calculated reactions, lowest barriers found (electronic energies, gas phase; reactants and products apart; machine-learned potential)

# C=C1CN=C(N2CC2)C1=O

| product | barrier (eV) | reaction energy (eV) |
|---|---|---|
| C=C/N=C1\NCC(=C)C1=O | 2.37 ± 0.09 | -0.51 ± 0.03 |
| C=C1CN=C(/N=C/C)C1=O | 2.39 ± 0.09 | -0.74 ± 0.03 |
| C=C1C=[NH+]C(N2CC2)=C1[O-] | 3.01 ± 0.03 | 1.04 ± 0.09 |
| CC1=CN=C(N2CC2)C1=O | 4.18 ± 0.09 | 0.11 ± 0.03 |

# B[C@@]12CC[C@@H]1C2.C=CN(C)PF

| product | barrier (eV) | reaction energy (eV) |
|---|---|---|
| CN(CCB[C@]12CC[C@@H]1C2)PF | 0.20 ± 0.04 | -1.18 ± 0.04 |
| C[C@@H](B[C@@]12CC[C@@H]1C2)N(C)PF | 0.38 ± 0.04 | -1.16 ± 0.04 |
| C[C@H](B[C@@]12CC[C@@H]1C2)N(C)PF | 0.39 ± 0.04 | -1.17 ± 0.04 |

# N/C(=C/S)C1CCO1

| product | barrier (eV) | reaction energy (eV) |
|---|---|---|
| N/C(C=S)=C/CCO | 0.99 ± 0.03 | -0.81 ± 0.02 |
| CCO/C=C(\N)C=S | 1.96 ± 0.02 | -0.51 ± 0.02 |
| C=C/C(N)=C\S.C=O | 2.29 ± 0.09 | 0.21 ± 0.03 |
| CCO/C=C(/N)C=S | 2.33 ± 0.02 | -0.19 ± 0.03 |

# C[C@@H]1N[C@]1(O)Br

| product | barrier (eV) | reaction energy (eV) |
|---|---|---|
| CC(N)C(=O)Br | 1.74 ± 0.02 | -1.27 ± 0.02 |
| C[CH-]/[NH+]=C(\O)Br | 2.33 ± 0.02 | 1.09 ± 0.02 |
| CCNC(=O)Br | 3.16 ± 0.02 | -1.65 ± 0.02 |
| C/C=N/C(O)Br | 3.49 ± 0.02 | -0.62 ± 0.02 |